Calculated barriers (gas phase, no zero-point energy; machine-learned potential, ±0.6 kcal/mol)

reaction, barrier (kcal/mol)
C/C=C(/C)C(F)(S)OO >> C/C=C(/C)C(=S)OO.F  30.7
C/C=C(/C)C(F)(S)OO >> C/C=C(/C)C(F)=S.OO  41.3
C/C=C(/C)C(F)(S)OO >> CC[C@]1(C)S[C@@]1(F)OO  52.4